Partners for O=C=CC(F)F: lowest computed barriers found (electronic energies, gas phase; reactants and products apart; machine-learned potential, ±0.5 kcal/mol)

| partner | products | barrier (kcal/mol) | reaction energy (kcal/mol) |
|---|---|---|---|
| vinyl alcohol | O=CC/C(O)=C/C(F)F | 9.6 | -28.3 |
| hydrogen bromide | O=C(Br)CC(F)F | 16.5 | -28.8 |
| formonitrile oxide | FC(F)/C=C1\OC=NO1 | 17.4 | -38.2 |
| boron trifluoride | O=C(F)C(B(F)F)C(F)F | 18.1 | +3.2 |
| methanol | COC(=O)/C=C/F.F | 18.4 | -22.9 |
| hydrogen chloride | O=C(Cl)CC(F)F | 21.2 | -27.7 |
| methylamine | CNC(=O)/C=C/F.F | 23.0 | -24.4 |
| silane | O=CC([SiH3])C(F)F | 28.9 | -30.4 |
| hydrogen fluoride | O=C(F)CC(F)F | 31.8 | -31.1 |
| phosphine | O/C(P)=C\C(F)F | 35.4 | -17.6 |